Calculated reaction energies (gas phase, electronic energies; products apart; ±2 kJ/mol)

Start: F[B-](F)(F)[NH2+]CCCl

| product | reaction energy (kJ/mol) | kind |
|---|---|---|
| F.FB(F)NCCCl | 133 | loss of hydrogen fluoride |
| C=C[NH2+][B-](F)(F)F.Cl | 90 | loss of hydrogen chloride |
| C/C=[NH+]\[B-](F)(F)F.Cl | 60 | loss of hydrogen chloride |
| F.F[B-]1(F)[NH2+]C1CCl | 276 | loss of hydrogen fluoride |
| FCCCl.NB(F)F | 151 |  |
| C=[NH+][B-](F)(F)F.CCl | 116 | loss of chloromethane |